Computed reactant, transition state and product (electronic energies, gas phase; machine-learned potential, ±0.6 kcal/mol)

C[Si](C)(C)C1=CC1 → CC#C[Si](C)(C)C

Start (Å)
C -2.083 -0.557 1.375
C -0.938 -0.163 0.894
C -1.208 0.090 2.386
Si 0.295 0.057 -0.457
C 0.593 1.885 -0.675
C 1.874 -0.790 0.061
C -0.378 -0.697 -2.024
H -3.030 -1.030 1.197
H -1.424 1.101 2.715
H -0.694 -0.522 3.121
H -0.312 2.394 -1.008
H 1.375 2.067 -1.414
H 0.907 2.340 0.265
H 1.726 -1.863 0.177
H 2.227 -0.395 1.015
H 2.661 -0.635 -0.678
H -1.315 -0.220 -2.313
H 0.326 -0.584 -2.848
H -0.571 -1.762 -1.890

Saddle point (Å), 40.6 kcal/mol above the start
C -2.265 -0.786 0.799
C -1.054 -0.250 0.751
C -1.375 -0.044 2.183
Si 0.303 0.061 -0.462
C 0.573 1.902 -0.591
C 1.854 -0.763 0.165
C -0.226 -0.654 -2.097
H -2.602 -0.643 1.998
H -1.668 0.943 2.518
H -0.926 -0.700 2.920
H -0.325 2.405 -0.953
H 1.386 2.126 -1.283
H 0.832 2.332 0.377
H 1.714 -1.841 0.260
H 2.137 -0.374 1.144
H 2.687 -0.590 -0.517
H -1.150 -0.191 -2.442
H 0.539 -0.494 -2.858
H -0.401 -1.727 -2.012

Product (Å), -27.1 kcal/mol from the start
C -0.481 0.033 0.871
C -1.011 0.062 1.965
C -1.635 0.099 3.282
Si 0.359 0.017 -0.755
C 0.669 1.780 -1.275
C 1.976 -0.892 -0.568
C -0.729 -0.845 -1.998
H -2.634 -0.334 3.249
H -1.719 1.123 3.638
H -1.043 -0.464 4.001
H -0.268 2.327 -1.388
H 1.199 1.814 -2.228
H 1.273 2.300 -0.533
H 1.810 -1.920 -0.249
H 2.606 -0.407 0.179
H 2.524 -0.912 -1.511
H -1.687 -0.334 -2.102
H -0.246 -0.862 -2.977
H -0.928 -1.875 -1.700

Bond lengths, start to saddle to product (Å; atoms in order): C1-C3 1.49, 1.80, 2.67; C1-H8 1.07, 1.25, 3.23; C2-Si4 1.84, 1.85, 3.04; C1-Si4 3.06, 2.98, 1.83; C3-H8 2.45, 1.38, 1.09


CN(C)C1C=C1C(N)=O → C=[N+](C)C1C/C1=C(\N)[O-] ([1,4] hydrogen shift)

Start (Å)
C 1.387 -0.844 0.069
C 0.520 -0.524 -0.848
C 1.071 0.620 -0.060
C -0.365 -0.899 -1.964
N -0.500 -2.238 -2.147
O -0.925 -0.071 -2.654
N 0.266 1.305 0.934
C 0.296 0.665 2.234
C -1.099 1.504 0.477
H 1.969 -1.586 0.585
H 1.802 1.267 -0.535
H -1.042 -2.562 -2.927
H 0.022 -2.892 -1.597
H -0.266 1.274 2.940
H -0.148 -0.343 2.232
H 1.323 0.591 2.588
H -1.649 0.557 0.362
H -1.097 2.008 -0.487
H -1.633 2.119 1.199

Saddle point (Å), 37.7 kcal/mol above the start
C 1.271 -0.849 0.346
C 0.567 -0.467 -0.778
C 1.170 0.623 -0.080
C -0.455 -0.818 -1.750
N -0.722 -2.159 -1.827
O -1.054 0.005 -2.425
N 0.241 1.291 0.897
C 0.303 0.617 2.076
C -1.090 1.626 0.390
H 2.100 -1.523 0.503
H 1.987 1.234 -0.434
H -1.285 -2.462 -2.600
H -0.079 -2.812 -1.423
H -0.609 0.531 2.656
H 0.636 -0.728 1.459
H 1.234 0.680 2.627
H -1.787 0.786 0.445
H -1.005 1.923 -0.650
H -1.490 2.453 0.973

Product (Å), 19.7 kcal/mol from the start
C 1.746 -0.592 0.342
C 0.909 -0.630 -0.879
C 0.968 0.632 -0.131
C -0.305 -1.335 -0.995
N -0.258 -2.722 -0.824
O -1.425 -0.793 -1.145
N -0.229 1.051 0.584
C -1.095 0.224 1.063
C -0.632 2.428 0.310
H 2.824 -0.503 0.267
H 1.498 1.507 -0.484
H -1.050 -3.186 -1.237
H 0.625 -3.144 -1.062
H -2.050 0.600 1.390
H 1.412 -1.060 1.267
H -0.826 -0.806 1.221
H -1.515 2.670 0.892
H -0.849 2.515 -0.752
H 0.184 3.094 0.574

Changing bonds at start, saddle and product (Å; atoms numbered as listed): C8-H15 1.10, 1.52, 2.82; C1-H15 2.70, 1.29, 1.09